Loss of acetaldehyde, calculated (electronic energies, gas phase; products apart; closed-shell steps only; from a machine-learned potential, ±0.017 eV)

(reaction energy, barrier; eV)
COC(C)OC(C)(C)O | CC=O.COC(C)(C)O | +0.49 | 3.45
C[C@@H]1C[C@@H](O)OO1 | CC(=O)O.CC=O | -2.63 | 1.72
CC(O)ONN | CC=O.NNO | +0.67 | 2.33
C[C@@H](O)O[C@@H](C)[SiH3] | CC(O)[SiH3].CC=O | +0.61 | 1.97